Easiest reactions found, calculated (gas phase, no zero-point energy; ±4 kJ/mol)

Start: CSC1C(=O)OC([O-])=C1C(C)C
1. CSC1(C(C)C)C=C([O-])OC1=O; barrier 226 kJ/mol, reaction energy 4 kJ/mol  ([1,2] shift of a group)